Easiest reactions found, calculated (electronic energies, gas phase; products apart; machine-learned potential, ±0.02 eV)

reaction, barrier, reaction energy (eV)
CC1(F)CC=C1O >> C=C/C(O)=C(\C)F  1.55  -0.30
CC1(F)CC=C1O >> C=C1CC=C1O.F  2.61  0.71
CC1(F)CC=C1O >> CC1(F)CCC1=O  2.95  -0.53
CC1(F)CC=C1O >> CC(F)CC=C=O  3.35  -0.50
CC1(F)CC=C1O >> CC1=CC=C1O.F  3.41  2.16